Calculated start, saddle point and product (electronic energies, gas phase; machine-learned potential, ±3 kJ/mol)

O=C(S)C1=NNCNC1=O → O=C1NCNN=C1C(O)=S ([1,3] hydrogen shift)

15
reactant, positions in Å
O 1.95 -2.29 0.50
C 1.77 -1.11 0.61
S 3.06 -0.01 1.18
C 0.46 -0.48 0.24
N -0.44 -1.31 -0.17
N -1.64 -0.82 -0.53
C -1.67 0.53 -1.02
N -1.05 1.35 -0.01
C 0.16 0.97 0.48
O 0.88 1.71 1.12
H 3.92 -1.04 1.19
H -2.17 -1.51 -1.04
H -1.14 0.60 -1.98
H -2.71 0.84 -1.16
H -1.26 2.33 0.05

15
transition state, 129 kJ/mol above the reactant
O 2.13 -2.11 0.54
C 1.85 -0.88 0.64
S 3.19 -0.01 1.21
C 0.53 -0.37 0.26
N -0.32 -1.26 -0.16
N -1.53 -0.85 -0.53
C -1.66 0.50 -1.01
N -1.10 1.35 0.01
C 0.15 1.06 0.49
O 0.82 1.85 1.11
H 3.30 -1.64 0.98
H -2.03 -1.57 -1.03
H -1.13 0.61 -1.97
H -2.71 0.74 -1.15
H -1.38 2.32 0.06

15
product, 9 kJ/mol relative to the reactant
O 2.00 -2.05 0.92
C 1.93 -0.76 0.61
S 3.21 0.24 0.54
C 0.56 -0.33 0.27
N -0.22 -1.22 -0.28
N -1.45 -0.80 -0.65
C -1.51 0.58 -1.09
N -1.04 1.40 -0.01
C 0.05 1.02 0.70
O 0.50 1.62 1.65
H 2.94 -2.25 1.06
H -1.84 -1.46 -1.30
H -0.88 0.73 -1.98
H -2.54 0.84 -1.33
H -1.58 2.18 0.35

Changing bonds at start, saddle and product (Å; atoms numbered as listed): S3–H11 1.34, 1.65, 2.55; O1–H11 2.44, 1.34, 0.97